Easiest reactions found, calculated (electronic energies, gas phase; reactants and products apart; closed-shell steps only; machine-learned potential)

**C[C@@]1(CO)N=CC[C@@H]1O**

| product | reaction energy (kJ/mol) | barrier (kJ/mol) | kind |
|---|---|---|---|
| C=O.CC1=NCCC1O | 97 ± 3 | 243 ± 3 | loss of formaldehyde |
| C[C@]12CO[C@H](C[C@@H]1O)N2 | 9 ± 3 | 246 ± 3 |  |
| CC1(CO)C=CC=N1.O | 49 ± 3 | 277 ± 3 | loss of water |
| C/C(CO)=N\CCC=O | 40 ± 3 | 364 ± 9 |  |
| C/C=N\C(C)(C=O)CO | 65 ± 3 | 371 ± 3 |  |
| CC(CO)/N=C\CC=O | 72 ± 3 | 373 ± 3 |  |

**CN(C)[C@@]1(C)C[C@@H]1F**

| product | reaction energy (kJ/mol) | barrier (kJ/mol) | kind |
|---|---|---|---|
| C=CC(C)(F)N(C)C | -60 ± 2 | 146 ± 2 |  |
| C/C(F)=C(/C)N(C)C | -45 ± 2 | 302 ± 2 |  |
| C=C1CC1F.CNC | 150 ± 2 | 304 ± 2 | loss of dimethylamine |
| CN(C)C1(C)C=C1.F | 153 ± 2 | 341 ± 2 | loss of hydrogen fluoride |

**C[C@@]1(Br)C[C@H]1F.C[SiH2]SSC**

| product | reaction energy (kJ/mol) | barrier (kJ/mol) | kind |
|---|---|---|---|
| CSS[SiH](C)Br.C[C@H]1C[C@H]1F | -155 ± 3 | 265 ± 3 |  |

**C[C@@H](F)[C@]1(S)OCC(C)(C)O1**

| product | reaction energy (kJ/mol) | barrier (kJ/mol) | kind |
|---|---|---|---|
| CC(F)C(=S)OCC(C)(C)O | 9 ± 3 | 163 ± 3 |  |
| C=CC1(S)OCC(C)(C)O1.F | 73 ± 3 | 257 ± 3 | loss of hydrogen fluoride |
| C=C(C)CO[C@@](O)(S)[C@@H](C)F | 74 ± 3 | 283 ± 3 |  |
| C/C(F)=C(\S)OCC(C)(C)O | 75 ± 3 | 309 ± 3 |  |
| CC(C)C=O.CC(F)C(=O)S | 36 ± 3 | 317 ± 3 |  |
| C/C(F)=C(/S)OC(C)(C)CO | 89 ± 3 | 335 ± 3 |  |

**C=CCC1CP1.OC/C(O)=N\S**

| product | reaction energy (kJ/mol) | barrier (kJ/mol) | kind |
|---|---|---|---|
| C[C@@H](C[C@@H]1CP1)N(S)C(=O)CO | -152 ± 4 | 115 ± 4 | addition |
| O=C(CO)N(S)CCCC1CP1 | -142 ± 4 | 136 ± 4 | addition |
| OC[C@@H](O)N(S)C/C=C\[C@H]1CP1 | -29 ± 4 | 198 ± 4 | addition |
| C[C@@H](C[C@@H]1CP1)OC/C(O)=N\S | -84 ± 4 | 216 ± 4 | addition |
| O/C(COCCCC1CP1)=N/S | -71 ± 4 | 237 ± 4 | addition |
| C=CC[C@@H]1CP1N(S)[C@@H](O)CO | -77 ± 4 | 265 ± 4 | addition |

**C/N=N\C=O.NC1=NCC1Cl**

| product | reaction energy (kJ/mol) | barrier (kJ/mol) | kind |
|---|---|---|---|
| CN1N=CO[C@@]2(N)[C@H](Cl)CN12 | -58 ± 3 | 73 ± 3 | [4+2] cycloaddition |
| CN(N=C=O)[C@@]1(N)NC[C@@H]1Cl | -125 ± 3 | 111 ± 3 | addition |

**CC(ON)OC(=N)F**

| product | reaction energy (kJ/mol) | barrier (kJ/mol) | kind |
|---|---|---|---|
| C=CON.NC(=O)F | 18 ± 2 | 172 ± 2 |  |
| CC(NC(=O)F)ON | -75 ± 2 | 182 ± 2 | [1,3] shift of a group |
| CC=O.N#CF.NO | 212 ± 2 | 260 ± 2 |  |
| C=COC(=N)F.NO | 112 ± 2 | 304 ± 2 |  |
| CC=O.NNC(=O)F | -85 ± 2 | 304 ± 9 | loss of acetaldehyde |
| CC(O)ON.N#CF | 146 ± 2 | 330 ± 2 |  |

**CO[C@@H]1C[C@@H]2CN1OP2**

| product | reaction energy (kJ/mol) | barrier (kJ/mol) | kind |
|---|---|---|---|
| CO[C@@H]1C[C@@H](P[O-])C=[NH+]1 | -87 ± 3 | 164 ± 3 |  |

**C=C=C(OC)C(Cl)C(=N)Br**

| product | reaction energy (kJ/mol) | barrier (kJ/mol) | kind |
|---|---|---|---|
| Br.C=C=C(OC)C(Cl)=C=N | 128 ± 3 | 201 ± 3 | loss of hydrogen bromide |
| C=O.CC#CC(Cl)C(=N)Br | 43 ± 3 | 244 ± 3 | loss of formaldehyde |
| C=C(C)C(=O)C(Cl)C(=N)Br | -149 ± 3 | 287 ± 3 | [1,3] shift of a group |
| COC1=C(C)N=C(Br)C1Cl | -112 ± 3 | 292 ± 3 |  |

**[SiH3]CSC1=CCOC1**

| product | reaction energy (kJ/mol) | barrier (kJ/mol) | kind |
|---|---|---|---|
| C=[SiH2].S=C1CCOC1 | 162 ± 2 | 219 ± 3 |  |
| C=C/C(C[O-])=[S+]/C[SiH3] | 243 ± 3 | 252 ± 2 | ring opening |
| [SiH3]CS[C@@H]1[C@@H]2CO[C@@H]21 | 137 ± 2 | 341 ± 2 |  |

**C=C(C)OC=C=C(C)O**

| product | reaction energy (kJ/mol) | barrier (kJ/mol) | kind |
|---|---|---|---|
| C#CC(C)(O)CC(C)=O | -78 ± 2 | 129 ± 2 | [3,3] sigmatropic shift |
| CC(=O)C1=COC(C)C1 | -199 ± 2 | 266 ± 2 |  |
| C#CC(=C)O.C=C(C)O | 64 ± 2 | 278 ± 2 |  |

**C=C(CC)SC.CCOPO**

| product | reaction energy (kJ/mol) | barrier (kJ/mol) | kind |
|---|---|---|---|
| CCOPOC(C)(CC)SC | -63 ± 3 | 137 ± 3 | addition |
| CCOPOCC(CC)SC | -50 ± 3 | 238 ± 3 | addition |
| CCC(CC)(COPO)SC | -92 ± 3 | 338 ± 9 |  |
| CC[C@@H](C[C@@H](C)OPO)SC | -99 ± 3 | 378 ± 3 | addition |
| CCC(CCCOPO)SC | -79 ± 3 | 395 ± 3 | addition |